Computed barriers for different R in [R]CC(=O)C=C with phosphine (addition) (gas phase, electronic energies; relative to separate molecules; closed-shell steps only; lowest routes found)

R = isopropenyl: C=CC(=O)CC(=C)C.P → C=CC(CC(=C)C)OP

R,barrier / kJ/mol,reaction energy / kJ/mol
H,272 ± 2,-58 ± 2
4-chlorophenyl,264 ± 4,-63 ± 4
4-pyridyl,276 ± 4,-61 ± 4
isopropenyl,266 ± 3,-51 ± 3
trifluoromethoxy,273 ± 3,-62 ± 3